Calculated reactions, lowest barriers found (gas phase, electronic energies; reactants and products apart; ±0.8 kcal/mol)

C[C@H]1PBCN[C@@]1(Cl)C=C=O
- CC1PBCNC1=C=C=O.Cl: ΔE 16.4 kcal/mol; Ea = 43.8 kcal/mol  (loss of hydrogen chloride)
- C[C@H]1P2BCN[C@@]1(Cl)C=C2O: ΔE -7.7 kcal/mol; Ea = 52.7 kcal/mol
- CC1P=[BH-][NH+](C)C1(Cl)C=C=O: ΔE -2.0 kcal/mol; Ea = 55.8 kcal/mol
- CC(PBC=N)/C(Cl)=C\C=O: ΔE 15.8 kcal/mol; Ea = 66.9 kcal/mol


C[C@H]1CC[C@@H]([C@H](C)S)C(=S)C1
- CC1CCC=C(S)C1.CC=S: ΔE 23.5 kcal/mol; Ea = 41.6 kcal/mol
- C=CS.CC1CCC=C(S)C1: ΔE 26.2 kcal/mol; Ea = 50.6 kcal/mol
- C/C=C1\CCC(C)CC1=S.S: ΔE 16.4 kcal/mol; Ea = 57.5 kcal/mol  (loss of hydrogen sulfide)
- CC1CCCC(=S)C1.CC=S: ΔE 20.4 kcal/mol; Ea = 78.8 kcal/mol
- CC(C)CC[C@@H]1C(=S)S[C@H]1C: ΔE 4.9 kcal/mol; Ea = 81.1 kcal/mol


CC1=C2C(F)=[PH]12.ClC1=C2CC12Br
- CC1=C2C(F)=P12C1CC(Br)=C1Cl: ΔE -79.1 kcal/mol; Ea = 0.8 kcal/mol